Computed reactions and their energies (electronic energies, gas phase; reactants and products apart; closed-shell steps only; from a machine-learned potential, ±0.6 kcal/mol)

reaction, reaction energy (kcal/mol)
CC(Br)C1=CCC(=O)S1 >> Br.C=CC1=CCC(=O)S1  +18.6
CC(Br)C1=CCC(=O)S1 >> Br.C/C=C1\C=CC(=O)S1  +13.2
CC(Br)C1=CCC(=O)S1 >> CC(Br)C(=S)CC=C=O  +30.9
CC(Br)C1=CCC(=O)S1 >> CC(Br)C(=S)/C=C\C=O  +30.4
CC(Br)C1=CCC(=O)S1 >> CC(Br)/C(S)=C/C=C=O  +25.9
CC(Br)C1=CCC(=O)S1 >> CC(Br)c1ccc(O)s1  +5.0
C[C@H]1C(=O)C[C@]1(F)Cl >> C=C(F)Cl.CC=C=O  +31.1
C[C@H]1C(=O)C[C@]1(F)Cl >> C/C=C(\F)Cl.C=C=O  +27.6
C[C@H]1C(=O)C[C@]1(F)Cl >> CC1=C(F)CC1=O.Cl  +16.5
C[C@H]1C(=O)C[C@]1(F)Cl >> CC1C(=O)C=C1F.Cl  +19.5
C[C@H]1C(=O)C[C@]1(F)Cl >> C/C=C(\Cl)CC(=O)F  -15.7
C[C@H]1C(=O)C[C@]1(F)Cl >> CC1=C(O)CC1(F)Cl  +8.4
C[C@H]1C(=O)C[C@]1(F)Cl >> C[C@H]1C(O)=C[C@]1(F)Cl  +10.7
C[C@H]1C(=O)C[C@]1(F)Cl >> CC(=C=O)C(C)(F)Cl  -0.7
C[C@H]1C(=O)C[C@]1(F)Cl >> C=C(O)/C(C)=C(/F)Cl  +12.2
COC[C@H](ON)[C@@H](C)[SiH3] >> COC[C@H]([NH2+][O-])[C@@H](C)[SiH3]  +11.9
CC12O[B-]1(C[N+]#N)CC2O >> C=[B-]1CC(O)C(C)=[O+]1.N#N  -63.8
C=C[C@H](N)[C@@H](C)S >> C/C=C/N.CC=S  +18.5
C=C[C@H](N)[C@@H](C)S >> C[C@H]1S[C@@H](C)[C@@H]1N  -8.3
C=C[C@H](N)[C@@H](C)S >> C[C@H]1S[C@H](C)C1N  -7.3
C=C[C@H](N)[C@@H](C)S >> C[C@H]1SCC[C@@H]1N  -19.5
C=C[C@H](N)[C@@H](C)S >> C=CC([NH3+])[C-](C)S  +59.8
C=C[C@H](N)[C@@H](C)S >> C=C/C(N)=C/C.S  +12.0
C=C[C@H](N)[C@@H](C)S >> C=CCN.CC=S  +24.7
C=C[C@H](N)[C@@H](C)S >> C[C@@H]1[C@@H](N)[C@@H]1CS  +6.4
C=C[C@H](N)[C@@H](C)S >> C[C@@H](S)[C@H]1N[C@@H]1C  +7.0
C=C[C@H](N)[C@@H](C)S >> C.C=CC(N)C=S  +20.5
C=C[C@H](N)[C@@H](C)S >> C=CC=N.CCS  +16.9
NC=C=NCF.SC1=CCP1 >> NC(/C=N/CF)SC1=CCP1  -38.0
NC=C=NCF.SC1=CCP1 >> N=C/C(=N\CF)C1(S)CCP1  -40.7